Easiest reactions found, calculated (gas phase, electronic energies; relative to separate molecules; from a machine-learned potential, ±0.9 kcal/mol)

**C/C=C\CC=O.CC1=CC(O)S1**

| product | barrier (kcal/mol) | reaction energy (kcal/mol) | kind |
|---|---|---|---|
| C[C@@H](/C=C/C=O)[C@@]1(C)C[C@H](O)S1 | 32.6 | -29.9 | addition |